Computed barriers and reaction energies (gas phase, electronic energies; relative to the pair in contact)

C[C:1](C)=C1C=CC=[S+:3]1.[OH2:2]>>C[C:1](C)(c1ccc[sH+:3]1)[OH:2]
broken O2–H4; formed C1–O2, S3–H4
barrier 142 ± 3 kJ/mol; energy change +103 ± 3 kJ/mol

C[C:1](C)=C1[S+]=CC=[CH:3]1.[OH2:2]>>C[C:1](C)(C1=[S+]C=C[CH2:3]1)[OH:2]
broken O2–H4; formed C1–O2, C3–H4
barrier 153 ± 3 kJ/mol; energy change +49 ± 3 kJ/mol

C[C:1](C)=[C:3]1C=CC=[S+]1.[OH2:2]>>C[C:1](C)([OH:2])[CH:3]1C=CC=[S+]1
broken O2–H4; formed C1–O2, C3–H4
barrier 165 ± 3 kJ/mol; energy change +42 ± 3 kJ/mol

C[C:1](C)=C1[S+]=CC=[CH:3]1.[OH2:2]>>C[CH:1](C)C1=[S+]C=C[CH:3]1[OH:2]
broken O2–H4; formed C1–H4, O2–C3
barrier 223 ± 3 kJ/mol; energy change +97 ± 3 kJ/mol

CC(C)=C1C=[CH:2][CH:3]=[S+]1.[OH2:1]>>CC(C)=C1[CH+][CH2:2][CH:3]([OH:1])S1
broken O1–H4; formed O1–C3, C2–H4
barrier 244 ± 3 kJ/mol; energy change +98 ± 3 kJ/mol

CC(C)=C1C=[CH:2][CH:3]=[S+]1.[OH2:1]>>CC(C)=C1[CH+][CH:2]([OH:1])[CH2:3]S1
broken O1–H4; formed O1–C2, C3–H4
barrier 352 ± 9 kJ/mol; energy change +125 ± 3 kJ/mol